Calculated reaction energies (electronic energies, gas phase; reactants and products apart; closed-shell steps only; machine-learned potential, ±0.5 kcal/mol)

C=C1CC1=C=S
  C#CCC#CS   reaction energy 7 kcal/mol
  S=C1CC2=C1C2   reaction energy 49 kcal/mol  (ring closure (ring of 4))
  C=C=CC=C=S   reaction energy -12 kcal/mol

COCS(C)=O.Cl
  COCCl.CSO   reaction energy -2 kcal/mol
  COC(Cl)SC.O   reaction energy -21 kcal/mol
  COC.CS(=O)Cl   reaction energy -2 kcal/mol
  CCl.COCSO   reaction energy -1 kcal/mol
  C=O.CCl.CSO   reaction energy 9 kcal/mol  (loss of chloromethane)

COc1ccc(COCC(C)C)cc1
  C=C1C=CC(OC)=CC1.CC(C)C=O   reaction energy 33 kcal/mol

CCCCC(C)CS
  C=C(C)CCCC.S   reaction energy 19 kcal/mol  (loss of hydrogen sulfide)
  C=S.CCCCCC   reaction energy 27 kcal/mol
  CCCCC(C)C=S.[H][H]   reaction energy 34 kcal/mol  (loss of hydrogen)
  CCCCC(S)CC   reaction energy 0 kcal/mol
  C/C=C/S.CCCC   reaction energy 22 kcal/mol

CN.COCc1ccc(C#N)cc1
  CNC(=N)c1ccc(COC)cc1   reaction energy -15 kcal/mol  (addition)

OC1(Cl)CCSN1
  Cl.O=C1CCSN1   reaction energy -1 kcal/mol  (loss of hydrogen chloride)
  NSCCC(=O)Cl   reaction energy -2 kcal/mol
  ClC1=NSCC1.O   reaction energy 9 kcal/mol  (loss of water)

OCCCOCS
  C=S.OCCCO   reaction energy 18 kcal/mol
  C=CCOCS.O   reaction energy 13 kcal/mol  (loss of water)
  C=CCO.OCS   reaction energy 17 kcal/mol
  C=O.OCCCS   reaction energy 11 kcal/mol  (loss of formaldehyde)
  CS.O=CCCO   reaction energy 2 kcal/mol  (loss of methanethiol)
  OCCCOC=S.[H][H]   reaction energy 20 kcal/mol  (loss of hydrogen)
  C=O.CCOCS   reaction energy 18 kcal/mol  (loss of formaldehyde)

NCOCB(O)O
  C=N.OCB(O)O   reaction energy 18 kcal/mol
  CN.O=CB(O)O   reaction energy 15 kcal/mol  (loss of methylamine)
  COCN.O=BO   reaction energy 26 kcal/mol